Calculated start, saddle point and product (gas phase, no zero-point energy; ±2 kJ/mol)

NC1(CCl)CSCO1 → Cl.N=C1CCSCO1 (loss of hydrogen chloride)

Reactant (Å):
N 0.400 -0.244 -1.651
C 0.034 0.222 -0.346
C -0.346 1.690 -0.412
Cl -1.753 1.971 -1.468
C 1.241 0.040 0.605
S 0.598 -0.610 2.158
C -0.687 -1.414 1.168
O -1.094 -0.467 0.218
H -0.381 -0.129 -2.287
H 0.641 -1.226 -1.625
H 0.476 2.267 -0.823
H -0.612 2.042 0.580
H 1.750 0.983 0.786
H 1.952 -0.654 0.157
H -1.538 -1.677 1.788
H -0.276 -2.309 0.692

Transition state (Å), 247 kJ/mol above it:
N 0.016 -0.580 -1.587
C -0.372 0.057 -0.465
C -0.150 1.431 -0.313
Cl -1.648 2.127 -2.049
C 1.274 0.440 0.800
S 0.716 -0.442 2.217
C -0.406 -1.475 1.271
O -1.150 -0.605 0.409
H -0.045 0.025 -2.399
H -0.385 -1.492 -1.721
H 0.560 1.931 -0.943
H -0.650 1.952 0.483
H 1.696 1.393 1.099
H 1.928 -0.103 0.123
H -1.114 -1.959 1.935
H 0.136 -2.214 0.679

Product (Å), at -6 kJ/mol:
N -1.180 -0.186 -1.580
C -0.678 -0.175 -0.416
C 0.179 0.976 0.033
Cl -0.467 2.030 -3.592
C 1.336 0.594 0.944
S 0.712 -0.290 2.387
C -0.031 -1.587 1.406
O -1.020 -1.142 0.474
H -0.833 1.053 -2.778
H -1.776 -0.999 -1.715
H 0.530 1.492 -0.859
H -0.480 1.656 0.578
H 1.846 1.485 1.302
H 2.065 -0.032 0.427
H -0.544 -2.271 2.073
H 0.748 -2.118 0.858

Bond lengths, start to saddle to product (Å; atoms in order): N1–H9 1.01, 1.01, 1.76; C2–C5 1.55, 2.11, 2.55; C3–Cl4 1.78, 2.40, 3.83; C3–C5 2.51, 2.06, 1.52; Cl4–H9 2.64, 2.67, 1.32